Ring closure (ring of 4), calculated barrier and reaction energy (gas phase, no zero-point energy)

barrier, reaction energy in kcal/mol
O=C=C(C(F)=S)C(F)F → O=C1SC(F)=C1C(F)F: 9.8 ± 0.6, 8.0 ± 0.6
[C-]#[N+]C(=C=O)C=O → [C-]#[N+]C1=COC1=O: 14.4 ± 0.5, 10.9 ± 0.5
C=C(/C=C(Cl)/C(S)=C/O)CC → C=C(CC)[C@@H]1C(Cl)=C(S)[C@H]1O: 30.7 ± 0.8, 8.0 ± 0.8
O=C=CC1=CCCC1 → O=C1C=C2CCCC12: 33.7 ± 0.3, 13.9 ± 0.4
C=C(C)C(=C)C(=O)CF → CC1=C(C(=O)CF)CC1: 40.6 ± 0.6, 2.8 ± 0.6
CC1=CC=C=NC=C1 → CC12C=CN=C1C=C2: 41.4 ± 0.6, 8.1 ± 0.6
CC#CC(O)PCC → CC[PH+]1C(C)=[C-]C1O: 42.5 ± 0.6, 38.0 ± 0.6
C=CC(=C)[C@@H](C)[C@H](C)O → C[C@H](O)[C@H](C)C1=CCC1: 44.1 ± 0.4, 7.7 ± 0.4
C=C(/N=C\SCC)C(C)N → CCS[C@@H]1CC([C@@H](C)N)=N1: 45.0 ± 0.7, 5.2 ± 0.7
CC1=CC=C=NC=C1 → CC1=CC=C2N=CC12: 48.3 ± 0.6, 10.6 ± 0.6